Lowest calculated barriers found (gas phase, no zero-point energy; reactants and products apart; machine-learned potential)

Start: C#CC(C)Cl.OCC(=S)CO

| product | barrier (kcal/mol) | reaction energy (kcal/mol) |
|---|---|---|
| CC(Cl)=C=CC(S)(CO)CO | 18.1 ± 0.8 | -25.4 ± 0.8 |
| CC(Cl)=C=CSC(CO)CO | 20.7 ± 0.8 | -24.9 ± 0.8 |
| C=C(S/C(=C\O)CO)C(C)Cl | 21.1 ± 0.8 | -42.9 ± 0.8 |
| C#CC(C)(Cl)C(S)(CO)CO | 57.1 ± 0.8 | -18.9 ± 0.8 |

Start: NC(=C1CC1)N(N)O

| product | barrier (kcal/mol) | reaction energy (kcal/mol) |
|---|---|---|
| N=NC(N)=C1CC1.O | 30.3 ± 0.6 | -23.1 ± 0.6 |
| NN1OC1(N)C1CC1 | 46.9 ± 0.6 | -14.0 ± 0.6 |

Start: C#CC/C(C)=C(\P)N=O

| product | barrier (kcal/mol) | reaction energy (kcal/mol) |
|---|---|---|
| C#CCC(=C)/C(P)=N\O | 26.0 ± 0.6 | -9.3 ± 0.6 |
| C#CC/C(C)=C(\[PH-])[NH+]=O | 33.8 ± 0.6 | +20.3 ± 2.1 |
| CC12CC1=CON=C2P | 35.6 ± 0.6 | -5.2 ± 0.7 |
| CC1=C(N=O)PC=CC1 | 63.4 ± 2.1 | -32.6 ± 0.6 |

Start: CC1=C(N(C)C)C1(C)O

| product | barrier (kcal/mol) | reaction energy (kcal/mol) |
|---|---|---|
| C/C(O)=C(\C)[C]N(C)C | 26.8 ± 0.7 | -3.2 ± 0.6 |
| C.CC1=C(N(C)C)C1=O | 74.4 ± 0.7 | -0.8 ± 0.7 |
| C.C=C1C(O)=C1N(C)C | 87.2 ± 0.8 | +29.8 ± 0.6 |

Start: C/C(S)=C1/CCNCO1

| product | barrier (kcal/mol) | reaction energy (kcal/mol) |
|---|---|---|
| C=NCCC(=O)C(C)S | 43.6 ± 0.6 | +0.4 ± 0.6 |
| C[C@@H]1S[C@@]12CCNCO2 | 44.0 ± 0.6 | -4.5 ± 0.7 |
| C=NCC/C(O)=C(/C)S | 48.3 ± 0.7 | +6.7 ± 0.6 |
| CC(=S)C1CCNCO1 | 64.3 ± 0.6 | +1.8 ± 0.6 |

Start: C=C(C=S)C(C)(O)Cl

| product | barrier (kcal/mol) | reaction energy (kcal/mol) |
|---|---|---|
| CC(O)(Cl)C1=CSC1 | 30.1 ± 0.6 | +0.1 ± 0.6 |
| C=C(C=S)C(C)=O.Cl | 31.1 ± 0.6 | +5.7 ± 0.6 |
| C=C(O)C(=C)C=S.Cl | 43.9 ± 0.6 | +17.6 ± 0.6 |
| C.C=C(C=S)C(=O)Cl | 88.6 ± 0.6 | +5.6 ± 0.6 |